Easiest reactions found, calculated (gas phase, no zero-point energy; relative to separate molecules; products apart, ions in contact)

reaction, barrier, reaction energy (kcal/mol)
C=[N+](C)[O-].SCOc1ccccc1 -> CN1C[C@@H]2C(OCS)=CC=C[C@@H]2O1 | 24 ± 1 | -1 ± 1
C=[N+](C)[O-].SCOc1ccccc1 -> CN1C[C@@H]2C=C(OCS)C=C[C@@H]2O1 | 28 ± 1 | 4 ± 1
C=[N+](C)[O-].SCOc1ccccc1 -> C=[N+](C)OCS.[O-]c1ccccc1 | 55 ± 1 | 42 ± 1
C=[N+](C)[O-].SCOc1ccccc1 -> C=NC.O=[SH]COc1ccccc1 | 92 ± 2 | -5 ± 1
C=[N+](C)[O-].COC(=O)CS -> COC(=O)CSCN(C)O | 10 ± 1 | -19 ± 1
C=[N+](C)[O-].COC(=O)CS -> COC1(CS)OCN(C)O1 | 17 ± 1 | -6 ± 1
C=[N+](C)[O-].COC(=O)CS -> C=NC.COC(=O)CSO | 45 ± 1 | -23 ± 1